Computed activation energies (gas phase, no zero-point energy; closed-shell steps only)

Cc1ccc([N:3](c2ccccc2)[C:2](=O)[OH:1])cc1 → Cc1ccc([NH:3]c2ccccc2)cc1.O=[C:2]=[O:1] (loss of carbon dioxide): broken O1–H4, C2–N3; formed N3–H4; barrier 171 ± 5 kJ/mol

Cc1ccc([N:3](c2ccccc2)[C:2](=O)[OH:1])[cH:4]c1 → CC1=C[CH2:4]/C(=[N:3]/c2ccccc2)C=C1.O=[C:2]=[O:1] (loss of carbon dioxide): broken O1–H5, C2–N3; formed C4–H5; barrier 186 ± 5 kJ/mol


CS(=O)([N:3](C(F)F)[C:2](=O)[OH:1])=[O:4] → CS(=O)(=[N:3]C(F)F)[OH:4].O=[C:2]=[O:1] (loss of carbon dioxide): broken O1–H5, C2–N3; formed O4–H5; barrier 85 ± 3 kJ/mol

CS(=O)([N:2](C(F)F)[C:1](=O)O)=[O:3] → CS(=O)(=[N:2]C(F)F)[O:3][C:1](=O)O ([1,3] shift of a group): broken C1–N2; formed C1–O3; barrier 216 ± 3 kJ/mol

O=C(O)N(C(F)F)S(=O)([CH3:1])=[O:2] → O=C(O)N(C(F)F)S(=O)(=[CH2:1])[OH:2] ([1,3] hydrogen shift): broken C1–H3; formed O2–H3; barrier 295 ± 3 kJ/mol

CS(=O)([N:1](C(=O)O)[CH:3](F)F)=[O:2] → CS(=O)(=[N:1]C(=O)O)[O:2][CH:3](F)F ([1,3] shift of a group): broken N1–C3; formed O2–C3; barrier 321 ± 3 kJ/mol


CC(=O)N[N:3](c1cccs1)[C:2](=O)[OH:1] → CC(=O)N[NH:3]c1cccs1.O=[C:2]=[O:1] (loss of carbon dioxide): broken O1–H4, C2–N3; formed N3–H4; barrier 184 ± 4 kJ/mol

O[C:1](N(NC([CH3:3])=[O:4])c1cccs1)=[O:2] → O[C:1]1([OH:2])N(c2cccs2)NC(=[CH2:3])[O:4]1 (rearrangement): broken C3–H5; formed C1–O4, O2–H5; barrier 263 ± 4 kJ/mol

O=C(O)N(c1cccs1)[NH:1][C:2](=O)[CH3:3] → O=C(O)N(c1cccs1)[N:1]=[C:2]=O.[CH4:3] (loss of methane): broken N1–H4, C2–C3; formed C3–H4; barrier 352 ± 4 kJ/mol


C[Si](C)(C)[N:3](c1scc[cH:4]1)[C:2](=O)[OH:1] → C[Si](C)(C)/[N:3]=C1\SC=C[CH2:4]1.O=[C:2]=[O:1] (loss of carbon dioxide): broken O1–H5, C2–N3; formed C4–H5; barrier 158 ± 4 kJ/mol

C[Si](C)(C)[N:3](c1cccs1)[C:2](=O)[OH:1] → C[Si](C)(C)[NH:3]c1cccs1.O=[C:2]=[O:1] (loss of carbon dioxide): broken O1–H4, C2–N3; formed N3–H4; barrier 193 ± 4 kJ/mol

C[Si](C)(C)N(C(=O)[OH:1])c1c[cH:2]cs1 → C[Si](C)(C)N(C1=C[CH2:2]C=[S+]1)C([O-])=[O:1] (hydrogen shift): broken O1–H3; formed C2–H3; barrier 323 ± 4 kJ/mol

C[Si](C)(N(C(=O)O)[c:1]1cc[cH:2]s1)[CH3:3] → C[Si]1(C)N(C(=O)O)[C:1]2(C=C[CH2:2]S2)[CH2:3]1 (rearrangement): broken C3–H4; formed C1–C3, C2–H4; barrier 323 ± 4 kJ/mol

C[Si:1](N(C(=O)O)c1cccs1)([CH3:2])[CH3:3] → C[Si:1](N(C(=O)O)c1cccs1)=[CH2:3].[CH4:2] (loss of methane): broken Si1–C2, C3–H4; formed C2–H4; barrier 403 ± 4 kJ/mol


O=[C:2]([OH:1])[NH:3]S → O=[C:2]=[O:1].S[NH2:3] (loss of carbon dioxide): broken O1–H4, C2–N3; formed N3–H4; barrier 186 ± 1 kJ/mol

OC(=[O:1])[NH:2]S → OC([OH:1])=[N:2]S ([1,3] hydrogen shift): broken N2–H3; formed O1–H3; barrier 206 ± 2 kJ/mol

O=[C:2]([OH:1])[NH:3]S → O=[C:2]=[N:3]S.[OH2:1] (loss of water): broken O1–C2, N3–H4; formed O1–H4; barrier 238 ± 2 kJ/mol

OC(=[O:1])[NH:2][SH:3] → OC([O:1][SH:3])=[NH:2] ([1,3] shift of a group): broken N2–S3; formed O1–S3; barrier 241 ± 2 kJ/mol


CC(=O)O[N:3](F)[C:2](=O)[OH:1] → CC(=O)O[NH:3]F.O=[C:2]=[O:1] (loss of carbon dioxide): broken O1–H4, C2–N3; formed N3–H4; barrier 154 ± 3 kJ/mol

C[C:4](=O)[O:3][N:1](C(=O)O)[F:2] → C[C:4](=O)[F:2].O=C(O)[N:1]=[O:3] (fragmentation): broken N1–F2, O3–C4; formed F2–C4; barrier 156 ± 3 kJ/mol

C[C:3](=O)[O:2]N(F)C(=O)[OH:1] → C[C:3](=O)[O:1]C(=O)N(F)[OH:2] (rearrangement): broken O1–H4, O2–C3; formed O1–C3, O2–H4; barrier 215 ± 3 kJ/mol

O[C:1](N(F)OC([CH3:3])=[O:4])=[O:2] → O[C:1]1([OH:2])N(F)OC(=[CH2:3])[O:4]1 (rearrangement): broken C3–H5; formed C1–O4, O2–H5; barrier 273 ± 3 kJ/mol

O=C(O)N(F)OC([CH3:1])=[O:2] → O=C(O)N(F)OC(=[CH2:1])[OH:2] ([1,3] hydrogen shift): broken C1–H3; formed O2–H3; barrier 322 ± 3 kJ/mol


O=[S:3]([N:2](C(O)=[O:1])c1ccc(F)cc1)[CH3:4] → O=[S:3]=[CH2:4].OC([OH:1])=[N:2]c1ccc(F)cc1 (fragmentation): broken N2–S3, C4–H5; formed O1–H5; barrier 171 ± 4 kJ/mol

O=C(O)N(c1ccc(F)cc1)S([CH3:1])=[O:2] → O=C(O)N(c1ccc(F)cc1)[S+]([CH2-:1])[OH:2] ([1,3] hydrogen shift): broken C1–H3; formed O2–H3; barrier 228 ± 4 kJ/mol

O=C(O)[N:1](c1ccc(F)c[cH:4]1)[S:2](=O)[CH3:3] → O=C(O)/[N:1]=C1\C=CC(F)=C[CH2:4]1.O=[S:2]=[CH2:3] (fragmentation): broken N1–S2, C3–H5; formed C4–H5; barrier 232 ± 4 kJ/mol

O=C(O)[N:1](c1ccc(F)cc1)[S:2](=O)[CH3:3] → O=C(O)[NH:1]c1ccc(F)cc1.O=[S:2]=[CH2:3] (fragmentation): broken N1–S2, C3–H4; formed N1–H4; barrier 243 ± 4 kJ/mol

CS(=O)N(C(=O)[OH:1])[c:2]1ccc(F)c[cH:3]1 → CS(=O)N1C(=O)[O:1][CH:3]2C=C(F)C=C[CH:2]12 (rearrangement): broken O1–H4; formed O1–C3, C2–H4; barrier 331 ± 4 kJ/mol


CC([N:3]([Si](C)(C)C)[C:2](=O)[OH:1])=[CH2:4] → CC(=[N:3][Si](C)(C)C)[CH3:4].O=[C:2]=[O:1] (loss of carbon dioxide): broken O1–H5, C2–N3; formed C4–H5; barrier 132 ± 3 kJ/mol

CC([N:1](C(=O)O)[Si:2](C)(C)[CH3:3])=[CH2:4] → CC(=[N:1]C(=O)O)[CH3:4].C[Si:2](C)=[CH2:3] (fragmentation): broken N1–Si2, C3–H5; formed C4–H5; barrier 290 ± 3 kJ/mol

C[Si](C)(C)N(C([CH3:3])=[CH2:4])[C:1](O)=[O:2] → C[Si](C)(C)N1C(=[CH2:3])[CH2:4][O:2][CH:1]1O (rearrangement): broken C3–H5; formed C1–H5, O2–C4; barrier 436 ± 3 kJ/mol

C[Si](C)(C)N(C(=O)O)[C:1]([CH3:2])=[CH2:3] → C[Si](C)(C)N(C(=O)O)[C:1]#[CH:3].[CH4:2] (loss of methane): broken C1–C2, C3–H4; formed C2–H4; barrier 497 ± 3 kJ/mol


C[Si](C)(C)[N:3](C1CCC1)[C:2](=O)[OH:1] → C[Si](C)(C)[NH:3]C1CCC1.O=[C:2]=[O:1] (loss of carbon dioxide): broken O1–H4, C2–N3; formed N3–H4; barrier 177 ± 4 kJ/mol

C[Si](C)(C)[N:2](C(O)=[O:1])[CH:3]1CC[CH2:4]1 → C1C[CH:4]=[CH:3]1.C[Si](C)(C)[N:2]=C(O)[OH:1] (fragmentation): broken N2–C3, C4–H5; formed O1–H5; barrier 312 ± 4 kJ/mol


COC([N:3](CF)[C:2](=O)[OH:1])=[O:4] → CO/C(=[N:3]\CF)[OH:4].O=[C:2]=[O:1] (loss of carbon dioxide): broken O1–H5, C2–N3; formed O4–H5; barrier 77 ± 3 kJ/mol

COC(=O)[N:3](CF)[C:2](=O)[OH:1] → COC(=O)[NH:3]CF.O=[C:2]=[O:1] (loss of carbon dioxide): broken O1–H4, C2–N3; formed N3–H4; barrier 216 ± 3 kJ/mol

COC(=O)[N:2]([C:1](=O)O)[CH2:3][F:4] → COC(=O)[N:2]=[CH2:3].O=[C:1](O)[F:4] (fragmentation): broken C1–N2, C3–F4; formed C1–F4; barrier 284 ± 3 kJ/mol

O=[C:3]([N:2](CF)C(O)=[O:1])[O:4][CH3:5] → O/C([O:1][CH3:5])=[N:2]\CF.O=[C:3]=[O:4] (loss of carbon dioxide): broken N2–C3, O4–C5; formed O1–C5; barrier 325 ± 3 kJ/mol


CO[C:2](N(C(=O)O)[SH:1])=[O:3] → CO[C:2]1([OH:3])N(C(=O)O)[S:1]1 (rearrangement): broken S1–H4; formed S1–C2, O3–H4; barrier 153 ± 3 kJ/mol

COC(=O)[N:3](S)[C:2](=O)[OH:1] → COC(=O)[NH:3]S.O=[C:2]=[O:1] (loss of carbon dioxide): broken O1–H4, C2–N3; formed N3–H4; barrier 168 ± 3 kJ/mol

COC([N:1](C(=O)O)[SH:2])=[O:3] → CO/C(=[N:1]\C(=O)O)[O:3][SH:2] ([1,3] shift of a group): broken N1–S2; formed S2–O3; barrier 205 ± 3 kJ/mol

O=[C:3]([N:2](S)C(O)=[O:1])[O:4][CH3:5] → O/C([O:1][CH3:5])=[N:2]\S.O=[C:3]=[O:4] (loss of carbon dioxide): broken N2–C3, O4–C5; formed O1–C5; barrier 288 ± 3 kJ/mol


Nc1ccc([N:3](B(O)O)[C:2](=O)[OH:1])[cH:4]c1 → NC1=C[CH2:4]/C(=[N:3]/B(O)O)C=C1.O=[C:2]=[O:1] (loss of carbon dioxide): broken O1–H5, C2–N3; formed C4–H5; barrier 203 ± 4 kJ/mol

Nc1cc[c:1](N(B(O)[OH:3])C(=O)O)[cH:2]c1 → NC1=C[C@@H:2]2[C@@H:1](C=C1)N(C(=O)O)B(O)[O:3]2 (rearrangement): broken O3–H4; formed C1–H4, C2–O3; barrier 331 ± 4 kJ/mol

Nc1ccc(N(B(O)[OH:3])C(=O)O)[cH:1][cH:2]1 → NC1=CC=C2N(C(=O)O)B(O)[O:3][CH:1]2[CH2:2]1 (rearrangement): broken O3–H4; formed C1–O3, C2–H4; barrier 335 ± 4 kJ/mol